Calculated reaction path (gas phase, no zero-point energy; machine-learned potential, ±0.6 kcal/mol)

CC1(C)SCC1(Cl)Br → CC(C)(Cl)C1(Br)CS1

Start (Å)
C -1.5 -0.4 -0.9
C -0.1 -0.2 -0.3
C 0.8 0.6 -1.3
S 0.7 -1.7 0.2
C 1.2 -0.6 1.5
C -0.0 0.3 1.1
Cl 0.3 2.1 1.3
Br -1.6 -0.1 2.2
H -1.4 -0.7 -2.0
H -2.1 -1.0 -0.4
H -2.0 0.6 -1.0
H 0.9 0.1 -2.2
H 0.3 1.6 -1.5
H 1.8 0.8 -0.9
H 1.1 -1.0 2.5
H 2.1 -0.1 1.3

Saddle point (Å), 45.4 kcal/mol above the start
C -1.6 -0.0 -0.9
C -0.2 0.0 -0.3
C 0.9 0.5 -1.2
S 0.7 -2.0 0.4
C 1.2 -0.7 1.5
C -0.1 -0.2 1.1
Cl -0.2 2.2 1.0
Br -1.5 -0.5 2.2
H -1.5 -0.3 -2.0
H -2.2 -0.7 -0.4
H -2.0 1.0 -0.9
H 1.0 -0.2 -2.0
H 0.6 1.5 -1.6
H 1.8 0.6 -0.7
H 1.3 -1.0 2.5
H 2.1 -0.1 1.2

Product (Å), -0.1 kcal/mol from the start
C -1.6 0.3 -0.9
C -0.3 0.5 -0.1
C 0.9 0.7 -1.1
S 0.8 -2.2 0.3
C 1.3 -0.9 1.4
C -0.0 -0.7 0.9
Cl -0.4 2.0 0.8
Br -1.5 -0.9 2.1
H -1.6 -0.7 -1.4
H -2.4 0.3 -0.2
H -1.7 1.1 -1.6
H 0.9 -0.2 -1.8
H 0.6 1.5 -1.7
H 1.8 0.8 -0.6
H 1.4 -1.2 2.5
H 2.1 -0.3 1.1

Bond lengths, start to saddle to product (Å; atoms in order): C2-S4 1.86, 2.38, 2.86; C6-Cl7 1.78, 2.46, 2.68; C2-Cl7 2.83, 2.57, 1.81; S4-C6 2.39, 2.10, 1.80